[1,2] shift of a group, calculated (gas phase, electronic energies; closed-shell steps only)

reaction energy, barrier in kcal/mol
- CC[SiH](C)C=O → [CH]O[SiH](C)CC: 28.0 ± 0.4, 34.5 ± 0.4
- CC(C)[C@H]1O[C@@H]1[N+](=O)[O-] → CC(C)[C@H]1O[C@@H]1ON=O: -2.1 ± 0.6, 59.5 ± 0.6
- C[Si](C)(C)[C@H]1O[C@@H]1C#N → C[Si](C)(C)[O+]1[CH-]C1C#N: 40.5 ± 0.6, 41.2 ± 0.6
- N#C[C-]1C=CC(N)(C2=CC2)C=C1 → N#Cc1ccc(C2(N)[CH-]C2)cc1: -15.2 ± 0.8, 22.3 ± 0.9
- O=[N+]([O-])[C@H]1O[C@@H]1Br → O=NO[C@H]1O[C@@H]1Br: -4.3 ± 0.5, 60.1 ± 0.5
- CO[N+](=[SiH2])[C-]=C(C)C → CO[SiH2]N=C=C(C)C: -116.3 ± 0.6, 12.8 ± 2.1
- COCCN(F)C#CN → COCC/N=C(\F)[C]N: -45.2 ± 0.6, 14.4 ± 0.6
- CC1N=[NH+][C-]=C1Cl → CC1(Cl)[C]NN=C1: -20.6 ± 0.5, 27.9 ± 0.5
- C[BH-]1[S+]=C1C → CC1(C)BS1: -10.4 ± 0.4, 33.6 ± 0.3
- COC(C)C1=NCCNC1=O → COC(C)[C]N1CCNC1=O: 42.1 ± 0.8, 103.8 ± 0.8